Lowest calculated barriers found (gas phase, electronic energies; relative to the pair in contact; products in contact; closed-shell steps only; ±0.5 kcal/mol)

{
 "reactant": "CP(C)/C=C/O.[Br-]",
 "reactions_kcal_mol": [
  {
   "product": "CP(C)C=C=O.[Br-].[H][H]",
   "barrier": 57.8,
   "reaction_energy": 44.8,
   "type": "loss of hydrogen"
  },
  {
   "product": "CBr.C[P-]/C=C/O",
   "barrier": 72.8,
   "reaction_energy": 72.5,
   "type": "substitution at carbon"
  },
  {
   "product": "C#CP(C)C.O.[Br-]",
   "barrier": 103.0,
   "reaction_energy": 27.0,
   "type": "loss of water"
  }
 ]
}

* * *

{
 "reactant": "O=[N+]([O-])/C=C/O.O=[N+]=O",
 "reactions_kcal_mol": [
  {
   "product": "N#[O+].O=[O+]N([O-])/C=C/O",
   "barrier": 34.1,
   "reaction_energy": 25.7,
   "type": "substitution at oxygen"
  },
  {
   "product": "O=[N+]([O-])O.O=[N+]=C=CO",
   "barrier": 47.9,
   "reaction_energy": -9.7
  }
 ]
}

* * *

{
 "reactant": "C#CC/C=C\\O.[Br-]",
 "reactions_kcal_mol": [
  {
   "product": "C=C=C.[O-]/C=C\\Br",
   "barrier": 86.5,
   "reaction_energy": 36.5
  }
 ]
}

* * *

{
 "reactant": "O/C=C\\Cl.[C-]#N",
 "reactions_kcal_mol": [
  {
   "product": "C#N.[O-]/C=C\\Cl",
   "barrier": 6.8,
   "reaction_energy": 2.8,
   "type": "hydrogen transfer between molecules"
  },
  {
   "product": "N#C/C=C/O.[Cl-]",
   "barrier": 40.4,
   "reaction_energy": -41.1,
   "type": "substitution at carbon"
  }
 ]
}

* * *

{
 "reactant": "CS(=O)/C=C/O.[Cl-]",
 "reactions_kcal_mol": [
  {
   "product": "CS(=O)CC=O.[Cl-]",
   "barrier": 26.3,
   "reaction_energy": 0.1,
   "type": "hydrogen shift, carried by another molecule"
  },
  {
   "product": "CCl.[O-]S/C=C/O",
   "barrier": 51.0,
   "reaction_energy": 39.8,
   "type": "substitution at carbon"
  },
  {
   "product": "CS[O-].O/C=C\\Cl",
   "barrier": 59.5,
   "reaction_energy": 43.2,
   "type": "substitution at carbon"
  }
 ]
}

* * *

{
 "reactant": "CC#C/C=C\\O.[Br-]",
 "reactions_kcal_mol": [
  {
   "product": "C/C=C(Br)/C=C\\[O-]",
   "barrier": 24.2,
   "reaction_energy": 2.8,
   "type": "addition"
  },
  {
   "product": "CC#C/C=[C-]\\Br.O",
   "barrier": 69.1,
   "reaction_energy": 48.4
  },
  {
   "product": "CC#C/C=[C-]/Br.O",
   "barrier": 80.2,
   "reaction_energy": 47.9
  },
  {
   "product": "C#CC.[O-]/C=C/Br",
   "barrier": 80.9,
   "reaction_energy": 41.1
  }
 ]
}